Loss of formaldehyde, calculated (gas phase, electronic energies; relative to separate molecules; products apart, ions in contact; closed-shell steps only)

reaction energy, barrier in kJ/mol
- COC[N+](=O)[O-].CS → C=O.C[SH+]C.O=N[O-]: 129 ± 2, 225 ± 2
- OCOCCl → C=O.OCCl: 67 ± 1, 212 ± 1
- O=[N+]([O-])COCC1CC1 → C=O.O=NOCC1CC1: 54 ± 3, 277 ± 3
- C=C(Cl)C(C)COPOC → C=C(Cl)C(C)COP.C=O: 155 ± 3, 289 ± 3
- CC(C)COCCC#N → C=C=NCC(C)C.C=O: 176 ± 3, 384 ± 3
- COC1(C#CS)CO1 → C=O.SC=C=C1CO1: 96 ± 2, 232 ± 2
- COCOc1ccccc1 → C=O.CC1C=CC=CC1=O: 97 ± 2, 354 ± 2
- CC(C)(CO)[C@H](Br)[C@@H](N)Cl → C=O.CC(C)[C@H](Br)[C@@H](N)Cl: 76 ± 3, 395 ± 3
- C=CC(CO)OCOCF → C=CC(CO)OCF.C=O: 54 ± 3, 248 ± 3
- C=CCCOC[SiH3] → C=CCC[SiH3].C=O: 29 ± 2, 337 ± 2